Computed reactant, transition state and product (electronic energies, gas phase; ±0.5 kcal/mol)

ClC1OCO1 → C=O.O=CCl (retro-[2+2] cycloaddition)

Reactant (Å):
Cl -1.56 -1.65 -0.63
C -0.28 -0.41 -0.76
O 0.79 -0.64 0.10
C 0.39 0.55 0.79
O -0.64 0.80 -0.16
H -0.03 -0.34 -1.81
H 1.16 1.32 0.79
H 0.00 0.34 1.79

Transition state (Å), 40.3 kcal/mol above it:
Cl -1.56 -1.69 -1.11
C -0.58 -0.34 -0.68
O 0.67 -0.82 0.57
C 0.62 0.44 0.80
O -1.06 0.56 0.07
H 0.16 -0.14 -1.46
H 1.06 1.15 0.09
H 0.53 0.81 1.82

Product (Å), at -9.1 kcal/mol:
Cl -2.32 -1.57 -1.97
C -1.22 -0.58 -1.01
O 1.39 -0.41 0.67
C 1.28 0.69 1.14
O -1.49 0.52 -0.66
H -0.29 -1.11 -0.80
H 0.45 1.35 0.86
H 2.01 1.08 1.87

Changing bonds at start, saddle and product (Å; atoms numbered as listed): C2–O3 1.40, 1.84, 3.11; C4–O5 1.43, 1.83, 3.31


CN(CN)[C@@H](F)[C@H](F)S → CN(CN)C(F)C=S.F (loss of hydrogen fluoride)

Reactant (Å):
C -1.22 -1.34 -1.26
N -0.49 -0.32 -0.52
C 0.47 0.34 -1.39
N 1.00 1.54 -0.77
C 0.03 -0.82 0.70
F 1.17 -1.61 0.50
C 0.40 0.21 1.75
F 0.61 -0.48 2.93
S -0.98 1.36 1.94
H -1.96 -1.80 -0.60
H -0.57 -2.12 -1.66
H -1.75 -0.87 -2.08
H 1.32 -0.31 -1.62
H -0.06 0.53 -2.33
H 1.74 1.93 -1.32
H 0.27 2.23 -0.67
H -0.71 -1.48 1.15
H 1.31 0.74 1.50
H -0.48 1.91 3.06

Transition state (Å), 45.7 kcal/mol above it:
C -1.18 -1.48 -1.19
N -0.54 -0.33 -0.58
C 0.38 0.33 -1.49
N 0.86 1.54 -0.86
C 0.01 -0.62 0.69
F 1.15 -1.44 0.60
C 0.42 0.60 1.48
F 0.47 -0.15 3.10
S -0.78 1.75 1.99
H -1.90 -1.90 -0.49
H -0.47 -2.26 -1.48
H -1.72 -1.16 -2.08
H 1.25 -0.30 -1.72
H -0.17 0.49 -2.42
H 1.69 1.89 -1.30
H 0.15 2.26 -0.85
H -0.72 -1.17 1.27
H 1.46 0.85 1.48
H -0.29 0.75 3.16

Product (Å), at 5.1 kcal/mol:
C -1.19 -1.22 -1.83
N -0.62 -0.36 -0.80
C 0.40 0.52 -1.35
N 0.85 1.42 -0.32
C -0.21 -1.07 0.35
F 0.94 -1.85 0.11
C 0.09 -0.20 1.54
F 1.27 1.79 3.98
S -1.07 0.43 2.47
H -1.99 -1.82 -1.40
H -0.45 -1.89 -2.29
H -1.63 -0.60 -2.61
H 1.27 -0.05 -1.70
H -0.05 1.01 -2.22
H 1.73 1.85 -0.55
H 0.17 2.14 -0.13
H -1.00 -1.78 0.61
H 1.14 -0.11 1.80
H 0.47 1.43 3.66

Changing bonds at start, saddle and product (Å; atoms numbered as listed): C7–F8 1.38, 1.78, 3.36; S9–H19 1.34, 1.62, 2.19; F8–H19 2.63, 1.18, 0.93